Calculated reactions, lowest barriers found (gas phase, electronic energies; reactants and products apart; closed-shell steps only; machine-learned potential)

reaction, reaction energy, barrier (kJ/mol)
C=C1C(C)=CN1C -> C=C=C(C)/C=N/C | -27 ± 2 | 132 ± 2
C=C1C(C)=CN1C -> C=C=C(C)/C=N\C | -5 ± 2 | 198 ± 2
F[SiH2]C1CC1.N#CC1=NCC1=O -> O=CCN=C=C=N[SiH](F)C1CC1 | -26 ± 4 | 227 ± 4
F[SiH2]C1CC1.N#CC1=NCC1=O -> N#CC1=C(O[SiH](F)C2CC2)CN1 | -196 ± 4 | 239 ± 4
CCSCSNC -> CC[S+](C[S-])NC | 104 ± 2 | 285 ± 2
CCSCSNC -> C=C.CNSCS | 111 ± 2 | 327 ± 2
CCSCSNC -> CCCSSNC | -37 ± 2 | 382 ± 2
CC(C)/C=C/CS -> CC(C)CC1CS1 | -15 ± 2 | 234 ± 2
CC(C)/C=C/CS -> C=CC(S)C(C)C | 3 ± 2 | 236 ± 9
CC(C)/C=C/CS -> C=CC=C(C)C.S | 65 ± 2 | 281 ± 2
CC(C)/C=C/CS -> C=C[C@H]1C[C@H]1C.S | 117 ± 2 | 326 ± 2
COCS/C(OC)=C(\O)Br -> COC[O+](C)/C([S-])=C(/O)Br | 151 ± 3 | 215 ± 3
COCS/C(OC)=C(\O)Br -> Br.COCSC(=C=O)OC | 95 ± 3 | 224 ± 3
COCS/C(OC)=C(\O)Br -> C=O.COC(=S)C(C)(O)Br | -52 ± 3 | 325 ± 9
O=[C-]C12C[S+]1O2 -> O=C(C#[O+])C[S-] | -5 ± 9 | 70 ± 9
O=[C-]C12C[S+]1O2 -> C=C1OSC1=O | -137 ± 2 | 126 ± 9
[SiH3]/C=C/CS -> [SiH3]CC1CS1 | -11 ± 2 | 229 ± 1
[SiH3]/C=C/CS -> [SiH3]C/C=C\S | -6 ± 1 | 243 ± 1
[SiH3]/C=C/CS -> [SiH3][C@H]1C[C@@H]1S | 26 ± 1 | 295 ± 9
[SiH3]/C=C/CS -> [H][H].[SiH2]=C/C=C\S | 205 ± 1 | 327 ± 2
[SiH3]/C=C/CS -> [H][H].[SiH3]/C=C/C=S | 129 ± 1 | 362 ± 2
C/C=C/OC(=O)[SiH3] -> C/C=C/O[SiH3].[C-]#[O+] | -63 ± 2 | 118 ± 2
C/C=C/OC(=O)[SiH3] -> C/C=C/O.O=C=[SiH2] | 150 ± 2 | 270 ± 2
C/C=C/OC(=O)[SiH3] -> C/C=C/OC(O)=[SiH2] | 176 ± 2 | 272 ± 2